Calculated reaction path (gas phase, no zero-point energy; ±0.7 kcal/mol)

CCC(Br)N=C=C(F)F → C/C=C/Br.N#CC(F)F

15
reactant, positions in Å
C -0.994 1.119 0.827
C 0.476 0.713 0.856
C 1.101 0.741 -0.522
Br 3.023 0.429 -0.399
N 0.601 -0.232 -1.495
C 0.013 -1.242 -1.097
C -0.644 -2.347 -0.863
F -1.961 -2.407 -0.755
F -0.076 -3.518 -0.645
H -1.404 1.106 1.835
H -1.593 0.447 0.217
H -1.110 2.129 0.432
H 1.040 1.400 1.485
H 0.598 -0.283 1.282
H 1.016 1.717 -0.989

15
transition state, 34 kcal/mol above the reactant
C -0.976 1.275 0.747
C 0.357 0.564 0.582
C 1.060 0.830 -0.620
Br 2.940 0.709 -0.618
N 0.630 -0.667 -1.948
C 0.110 -1.549 -1.344
C -0.380 -2.011 -0.116
F -1.692 -2.172 0.020
F 0.257 -3.002 0.493
H -1.551 0.832 1.558
H -1.569 1.192 -0.164
H -0.835 2.332 0.965
H 0.989 0.543 1.465
H 0.052 -0.631 0.501
H 0.689 1.529 -1.353

15
product, -22 kcal/mol relative to the reactant
C -1.235 1.587 0.506
C 0.188 1.201 0.754
C 1.095 1.148 -0.214
Br 2.877 0.602 0.099
N -0.274 -1.210 -2.444
C -0.069 -1.649 -1.396
C 0.231 -2.166 -0.043
F -0.806 -1.890 0.775
F 0.380 -3.502 -0.096
H -1.901 0.770 0.788
H -1.405 1.821 -0.542
H -1.509 2.453 1.108
H 0.476 0.943 1.766
H 1.137 -1.715 0.357
H 0.898 1.382 -1.249

Changing bonds at start, saddle and product (Å; atoms numbered as listed): C2–H14 1.09, 1.24, 3.09; C3–N5 1.46, 2.05, 3.52; C7–H14 3.22, 1.57, 1.09